Isomers by computed energy, kcal/mol (gas phase, no zero-point energy; best shapes found; machine-learned potential, ±0.6 kcal/mol)

CCC/C(Cl)=[O+]/COC  0
C=[O+]COC(Cl)CCC  13
CC/C=C(/Cl)[OH+]COC  25

BOC(C)(O)CC(C)C  0
C[BH2-]OC(=[OH+])CC(C)C  10
C[BH2-]OC(=[OH+])CCCC  11

CC(=O)OC(=[NH2+])C=C=O  0
CC(=O)[NH2+]C(=O)C=C=O  25
CC(=O)OC(=[NH2+])C#CO  36
CC(=O)OC([NH3+])=C=C=O  41

CC1CCNC1(C)C  0
CC(C)=C(C)CCN  13
CC(C)[C@@]1(C)C[C@@H]1N  17

NCC/C(N)=C\C(=O)CS  0
N=C(/C=C(\O)CS)CCN  12
NCC/C(N)=C\C1(O)CS1  16
NCCC(N)=C=C(O)CS  28
NCCC([NH3+])=C=C([O-])CS  52

C/C=C(\CN)C(C)=S  0
CC1=C(CN)C(C)S1  1
C=C(S)/C(=C/C)CN  6
C=C/C(CN)=C(/C)S  6
C=C/C(C[NH3+])=C(/C)[S-]  34
C/C([S-])=C1\C[NH2+]C1C  40